Calculated barriers for different R in [R]C(C)Cl with fluoride (loss of chloride) (electronic energies, gas phase; relative to the pair in contact; products in contact; lowest routes found; machine-learned potential, ±0.02 eV)

R = acetyl: CC(=O)C(C)Cl.[F-] → C=CC(C)=O.F.[Cl-]

barrier relative to R = H, reaction energy (eV)
cyclobutyl: 0.11, -0.63
2-furyl: 0.23, -0.81
isopropyl: 0.11, -0.56
oxiranyl: 0.14, -0.59
vinyl: 0.16, -0.79
phenyl: 0.23, -0.67
4-(trifluoromethyl)phenyl: 0.25, -0.60
H: 0.00, -1.20
acetyl: 0.26, -0.59
(R = H: 0.30 eV)